Easiest reactions found, calculated (gas phase, electronic energies; reactants and products apart; closed-shell steps only)

Start: O=N/C=C/F
  FC1C=NO1   barrier 29 ± 1 kcal/mol   reaction energy -2 ± 1 kcal/mol
  F[C@@H]1[C@H]2ON12   barrier 56 ± 2 kcal/mol   reaction energy 26 ± 1 kcal/mol
  ON=C=CF   barrier 60 ± 1 kcal/mol   reaction energy 9 ± 1 kcal/mol
  C#CN=O.F   barrier 87 ± 1 kcal/mol   reaction energy 38 ± 1 kcal/mol

Start: O=C1[C@@H](O)[C@@H]1S
  O=C/C(O)=C\S   barrier 6 ± 1 kcal/mol   reaction energy -33 ± 1 kcal/mol
  O/C=C(/O)C=S   barrier 9 ± 1 kcal/mol   reaction energy -28 ± 1 kcal/mol

Start: CCC#CC(C)(C)C(C)C
  C=CC.CCC=C=C(C)C   barrier 63 ± 1 kcal/mol   reaction energy 25 ± 1 kcal/mol
  CC(C)C(C)(C)C=C1CC1   barrier 107 ± 1 kcal/mol   reaction energy 9 ± 1 kcal/mol

Start: C=C1C[Si]1(F)P.O/C=C/Cl
  O=C[C@@H](Cl)C[C@H]1C[Si@@]1(F)P   barrier 18 ± 1 kcal/mol   reaction energy -42 ± 1 kcal/mol
  C[C@@]1([C@H](Cl)C=O)C[Si@@]1(F)P   barrier 22 ± 1 kcal/mol   reaction energy -44 ± 1 kcal/mol
  C=C(/C=C/Cl)C[Si](O)(F)P   barrier 23 ± 1 kcal/mol   reaction energy -95 ± 1 kcal/mol
  C[C@@]1([C@@H](Cl)C=O)C[Si@@]1(F)P   barrier 24 ± 1 kcal/mol   reaction energy -43 ± 1 kcal/mol